Computed reactions, easiest found (electronic energies, gas phase; products apart, ions in contact; closed-shell steps only; machine-learned potential)

{
 "reactant": "CC1=C(C)[C@H]2C[C@@H]1O2",
 "reactions_kj_mol": [
  {
   "product": "CC1=CC[C@@H]2O[C@]12C",
   "barrier": 133,
   "reaction_energy": -99,
   "error": 9,
   "type": "[1,3] shift of a group"
  },
  {
   "product": "C=C/C(C)=C(/C)C=O",
   "barrier": 170,
   "reaction_energy": -117,
   "error": 9
  }
 ]
}


{
 "reactant": "CC1[C@@H]2C(=S)[C@@H]12",
 "reactions_kj_mol": [
  {
   "product": "C/C=C/C=C=S",
   "barrier": 145,
   "reaction_energy": -92,
   "error": 2
  },
  {
   "product": "CC1=CC(=S)C1",
   "barrier": 263,
   "reaction_energy": -93,
   "error": 9
  },
  {
   "product": "C[C@H]1C2=C(S)[C@H]21",
   "barrier": 297,
   "reaction_energy": 135,
   "error": 2,
   "type": "[1,3] hydrogen shift"
  }
 ]
}


{
 "reactant": "C=C(C)C(C)(S)CCl",
 "reactions_kj_mol": [
  {
   "product": "CC1(C)SC1(C)CCl",
   "barrier": 201,
   "reaction_energy": -32,
   "error": 2
  },
  {
   "product": "C[C@@H]1CS[C@]1(C)CCl",
   "barrier": 266,
   "reaction_energy": -19,
   "error": 9
  },
  {
   "product": "C[C@@H]1CS[C@@]1(C)CCl",
   "barrier": 266,
   "reaction_energy": -21,
   "error": 9
  },
  {
   "product": "C=C(C)C(=C)CCl.S",
   "barrier": 295,
   "reaction_energy": 77,
   "error": 9,
   "type": "loss of hydrogen sulfide"
  },
  {
   "product": "C=C(C)C(C)=S.CCl",
   "barrier": 342,
   "reaction_energy": 69,
   "error": 2,
   "type": "loss of chloromethane"
  }
 ]
}


{
 "reactant": "CC(=O)C1(Cl)CCCN1C",
 "reactions_kj_mol": [
  {
   "product": "CC(=O)C1=CCC[NH+]1C.[Cl-]",
   "barrier": 304,
   "reaction_energy": 103,
   "error": 3,
   "type": "loss of chloride"
  },
  {
   "product": "C=C=O.CN1CCCC1Cl",
   "barrier": 435,
   "reaction_energy": 112,
   "error": 3,
   "type": "loss of ketene"
  }
 ]
}


{
 "reactant": "C1=C(C2OP2)C1",
 "reactions_kj_mol": [
  {
   "product": "[O-]/[PH+]=C\\C1=CC1",
   "barrier": 136,
   "reaction_energy": -51,
   "error": 9,
   "type": "ring opening"
  },
  {
   "product": "P=[O+][CH-]C1=CC1",
   "barrier": 140,
   "reaction_energy": 75,
   "error": 9,
   "type": "ring opening"
  },
  {
   "product": "C#CC=C.O=P",
   "barrier": 170,
   "reaction_energy": -25,
   "error": 2
  },
  {
   "product": "C1CC12C1OP12",
   "barrier": 193,
   "reaction_energy": -34,
   "error": 9
  }
 ]
}


{
 "reactant": "CC(C=N)C1=CC(O)=C(N)C1",
 "reactions_kj_mol": [
  {
   "product": "C[C@@H](C=N)[C@@H]1C=C(N)C(O)=C1",
   "barrier": 149,
   "reaction_energy": -7,
   "error": 3,
   "type": "[1,5] hydrogen shift"
  },
  {
   "product": "C[C@@H](C=N)C1=C[C@H](N)C(O)=C1",
   "barrier": 154,
   "reaction_energy": 13,
   "error": 3,
   "type": "[1,5] hydrogen shift"
  },
  {
   "product": "C[C@@H](C=N)C1=C[C@H](O)C(=N)C1",
   "barrier": 267,
   "reaction_energy": 2,
   "error": 3
  }
 ]
}


{
 "reactant": "CC#C/C=C/C(N)([O-])OC",
 "reactions_kj_mol": [
  {
   "product": "CC#C/C=C/C(=N)[O-].CO",
   "barrier": 34,
   "reaction_energy": -85,
   "error": 3,
   "type": "loss of methanol"
  },
  {
   "product": "C[C-]=C=CC(N)C(=O)OC",
   "barrier": 88,
   "reaction_energy": 16,
   "error": 3,
   "type": "[1,2] shift of a group"
  },
  {
   "product": "C[C-]=C=C=CC(=O)OC.N",
   "barrier": 154,
   "reaction_energy": 34,
   "error": 3,
   "type": "loss of ammonia"
  }
 ]
}


{
 "reactant": "CC[C@@H]1C[C@]1(C)O",
 "reactions_kj_mol": [
  {
   "product": "CCC(C)C(C)=O",
   "barrier": 253,
   "reaction_energy": -92,
   "error": 1
  },
  {
   "product": "CCCCC(C)=O",
   "barrier": 289,
   "reaction_energy": -89,
   "error": 1
  },
  {
   "product": "C/C=C/C(C)(C)O",
   "barrier": 308,
   "reaction_energy": -40,
   "error": 1
  },
  {
   "product": "C=C1CC1CC.O",
   "barrier": 337,
   "reaction_energy": 104,
   "error": 1,
   "type": "loss of water"
  },
  {
   "product": "CCC1C=C1C.O",
   "barrier": 359,
   "reaction_energy": 153,
   "error": 1,
   "type": "loss of water"
  },
  {
   "product": "C.CCC1CC1=O",
   "barrier": 412,
   "reaction_energy": 101,
   "error": 1,
   "type": "loss of methane"
  }
 ]
}


{
 "reactant": "N=C/N=N/C(=C/F)CN",
 "reactions_kj_mol": [
  {
   "product": "NCC1=NN=CNC1F",
   "barrier": 187,
   "reaction_energy": -125,
   "error": 9,
   "type": "ring closure (ring of 6)"
  },
  {
   "product": "C#N.N=N/C(=C/F)CN",
   "barrier": 237,
   "reaction_energy": 34,
   "error": 3,
   "type": "loss of hydrogen cyanide"
  }
 ]
}


{
 "reactant": "C=C(C)C(=C)O/C=C/C",
 "reactions_kj_mol": [
  {
   "product": "C#CC.C=C(C)C(C)=O",
   "barrier": 255,
   "reaction_energy": 66,
   "error": 2
  },
  {
   "product": "C=C1CC(CC)OC1=C",
   "barrier": 395,
   "reaction_energy": -74,
   "error": 2
  },
  {
   "product": "C=C(C)C1=CC(C)CO1",
   "barrier": 460,
   "reaction_energy": -77,
   "error": 2
  },
  {
   "product": "C#CC.C=CO/C=C/C",
   "barrier": 509,
   "reaction_energy": 174,
   "error": 2
  }
 ]
}


{
 "reactant": "CCC1=C([C]NC)C1",
 "reactions_kj_mol": [
  {
   "product": "CCC(C)=C=C=NC",
   "barrier": 155,
   "reaction_energy": -176,
   "error": 3
  },
  {
   "product": "CCC1CC1=C=NC",
   "barrier": 193,
   "reaction_energy": -143,
   "error": 3,
   "type": "[1,4] hydrogen shift"
  },
  {
   "product": "CC=C=C(C)[C]NC",
   "barrier": 329,
   "reaction_energy": -58,
   "error": 2
  }
 ]
}


{
 "reactant": "NC1=CCN(O[SiH3])C1=O",
 "reactions_kj_mol": [
  {
   "product": "NC1=C(O[SiH3])[N+]([O-])=CC1",
   "barrier": 236,
   "reaction_energy": 71,
   "error": 3
  },
  {
   "product": "NC1=CC[N+]([SiH2][O-])=C1O",
   "barrier": 255,
   "reaction_energy": -158,
   "error": 3
  },
  {
   "product": "NC1=C2O[SiH2]ON2CC1",
   "barrier": 266,
   "reaction_energy": -63,
   "error": 9
  },
  {
   "product": "[NH2+]=C1C([O-])=NCC1O[SiH3]",
   "barrier": 270,
   "reaction_energy": -11,
   "error": 9
  },
  {
   "product": "NC1=CC=NC1=O.O[SiH3]",
   "barrier": 283,
   "reaction_energy": -68,
   "error": 9
  }
 ]
}